Calculated reactions, lowest barriers found (electronic energies, gas phase; reactants and products apart; closed-shell steps only; machine-learned potential)

reactant: BO.CC#C/C=C/C(C)=O
product: CC#CC(BO)CC(C)=O
barrier: 18 ± 1 kcal/mol
reaction energy: -31 ± 1 kcal/mol

reactant: BO.CC#C/C=C/C(C)=O
product: CC=C=CC(BO)C(C)=O
barrier: 39 ± 1 kcal/mol
reaction energy: -28 ± 1 kcal/mol

reactant: BO.CC#C/C=C/C(C)=O
product: CC(=O)CC=C=C(C)BO
barrier: 40 ± 1 kcal/mol
reaction energy: -36 ± 1 kcal/mol

reactant: BO.CC#C/C=C/C(C)=O
product: BOC(C)=O.C=CC#CC
barrier: 68 ± 1 kcal/mol
reaction energy: 1 ± 1 kcal/mol

reactant: BO.CC#C/C=C/C(C)=O
product: BOC(=O)/C=C/C#CC.C
barrier: 74 ± 1 kcal/mol
reaction energy: -3 ± 1 kcal/mol

* * *

reactant: BO.CC(=O)/C=C/OC(C)=O
product: CC(=O)O/C=C/C(C)OBO
barrier: 14 ± 1 kcal/mol
reaction energy: -47 ± 1 kcal/mol

reactant: BO.CC(=O)/C=C/OC(C)=O
product: CC(=O)OC/C=C(/C)OBO
barrier: 15 ± 1 kcal/mol
reaction energy: -51 ± 1 kcal/mol

reactant: BO.CC(=O)/C=C/OC(C)=O
product: BOC(C)(O)/C=C/OC(C)=O
barrier: 37 ± 1 kcal/mol
reaction energy: -3 ± 1 kcal/mol

* * *

reactant: BO.C=CCCC(=O)C=C
product: C=CCC/C(=C/C)OBO
barrier: 10 ± 1 kcal/mol
reaction energy: -53 ± 1 kcal/mol

reactant: BO.C=CCCC(=O)C=C
product: O=C1CCCCCC1BO
barrier: 46 ± 1 kcal/mol
reaction energy: -53 ± 1 kcal/mol

reactant: BO.C=CCCC(=O)C=C
product: BOCCCCC(=O)C=C
barrier: 56 ± 1 kcal/mol
reaction energy: -14 ± 1 kcal/mol

* * *

reactant: BO.CC(=O)/C=C\CN
product: C/C(=C/CCN)OBO
barrier: 9 ± 1 kcal/mol
reaction energy: -52 ± 1 kcal/mol

reactant: BO.CC(=O)/C=C\CN
product: CC(=O)C(BO)CCN
barrier: 10 ± 1 kcal/mol
reaction energy: -33 ± 1 kcal/mol

reactant: BO.CC(=O)/C=C\CN
product: BOC(C)(O)/C=C\CN
barrier: 37 ± 1 kcal/mol
reaction energy: -3 ± 1 kcal/mol

* * *

reactant: BO.C=CC(=O)COC(F)(F)F
product: C/C=C(/COC(F)(F)F)OBO
barrier: 12 ± 1 kcal/mol
reaction energy: -55 ± 1 kcal/mol

reactant: BO.C=CC(=O)COC(F)(F)F
product: BOC/C=C(\O)COC(F)(F)F
barrier: 30 ± 1 kcal/mol
reaction energy: -6 ± 1 kcal/mol

reactant: BO.C=CC(=O)COC(F)(F)F
product: BOC(O)(C=C)COC(F)(F)F
barrier: 37 ± 1 kcal/mol
reaction energy: -7 ± 1 kcal/mol

reactant: BO.C=CC(=O)COC(F)(F)F
product: OBC/C=C(\O)COC(F)(F)F
barrier: 38 ± 1 kcal/mol
reaction energy: -26 ± 1 kcal/mol

* * *

reactant: BO.C=CC(=O)CC(F)(F)F
product: C/C=C(/CC(F)(F)F)OBO
barrier: 11 ± 1 kcal/mol
reaction energy: -55 ± 1 kcal/mol

reactant: BO.C=CC(=O)CC(F)(F)F
product: BOC/C=C(\O)CC(F)(F)F
barrier: 29 ± 1 kcal/mol
reaction energy: -7 ± 1 kcal/mol

reactant: BO.C=CC(=O)CC(F)(F)F
product: BOCCC(=O)CC(F)(F)F
barrier: 53 ± 1 kcal/mol
reaction energy: -13 ± 1 kcal/mol

* * *

reactant: C=CC(=O)Cc1cccs1.NO
product: O=C(CCNO)Cc1cccs1
barrier: 34 ± 1 kcal/mol
reaction energy: -21 ± 1 kcal/mol

reactant: C=CC(=O)Cc1cccs1.NO
product: CC(ON)C(=O)Cc1cccs1
barrier: 45 ± 1 kcal/mol
reaction energy: -19 ± 1 kcal/mol

reactant: C=CC(=O)Cc1cccs1.NO
product: C=C.NOC(=O)Cc1cccs1
barrier: 62 ± 1 kcal/mol
reaction energy: -8 ± 1 kcal/mol

* * *

reactant: CC(=O)/C=C\O.NO
product: CC(O)(/C=C\O)NO
barrier: 45 ± 1 kcal/mol
reaction energy: 1 ± 1 kcal/mol

reactant: CC(=O)/C=C\O.NO
product: CC(=O)CC(O)ON
barrier: 54 ± 1 kcal/mol
reaction energy: -11 ± 1 kcal/mol

* * *

reactant: C=CC(=O)CSC.NO
product: CSC/C(O)=C/CON
barrier: 25 ± 1 kcal/mol
reaction energy: -5 ± 1 kcal/mol

reactant: C=CC(=O)CSC.NO
product: CSCC(=O)CCON
barrier: 41 ± 1 kcal/mol
reaction energy: -16 ± 1 kcal/mol

reactant: C=CC(=O)CSC.NO
product: CSCC(=O)C(C)NO
barrier: 47 ± 1 kcal/mol
reaction energy: -21 ± 1 kcal/mol

reactant: C=CC(=O)CSC.NO
product: CSC/C(O)=C\CNO
barrier: 54 ± 1 kcal/mol
reaction energy: -8 ± 1 kcal/mol

* * *

reactant: CC(=O)/C=C/C(C)C.NO
product: CC(=O)CC(ON)C(C)C
barrier: 40 ± 1 kcal/mol
reaction energy: -15 ± 1 kcal/mol

reactant: CC(=O)/C=C/C(C)C.NO
product: CC(=O)C(CC(C)C)NO
barrier: 51 ± 2 kcal/mol
reaction energy: -16 ± 1 kcal/mol

reactant: CC(=O)/C=C/C(C)C.NO
product: C=CC(C)C.CC(=O)NO
barrier: 69 ± 1 kcal/mol
reaction energy: -7 ± 1 kcal/mol

* * *

reactant: CC(=O)/C=C/c1ccncc1.NO
product: CC(=O)CC(ON)c1ccncc1
barrier: 46 ± 1 kcal/mol
reaction energy: -14 ± 1 kcal/mol

reactant: CC(=O)/C=C/c1ccncc1.NO
product: C.NOC(=O)/C=C/c1ccncc1
barrier: 68 ± 1 kcal/mol
reaction energy: -13 ± 1 kcal/mol

* * *

reactant: CC(=O)/C=C/CN.NO
product: C/C(O)=C/C(CN)ON
barrier: 20 ± 1 kcal/mol
reaction energy: -8 ± 1 kcal/mol

reactant: CC(=O)/C=C/CN.NO
product: CC(=O)C(CCN)ON
barrier: 49 ± 1 kcal/mol
reaction energy: -15 ± 1 kcal/mol

reactant: CC(=O)/C=C/CN.NO
product: C/C(O)=C\C(CN)ON
barrier: 61 ± 1 kcal/mol
reaction energy: -4 ± 1 kcal/mol